Computed reactions and their energies (electronic energies, gas phase; reactants and products apart)

**C[Si](C)(S)CN.O=C1NCCS1**

| product | reaction energy (kcal/mol) | kind |
|---|---|---|
| C[Si](C)(S)CNC(=O)NCCS | -11.3 ± 0.8 |  |
| C[Si](C)(S)CNC(=O)SCCN | -8.7 ± 0.8 |  |
| C[Si](C)(S)OC1(CN)NCCS1 | -22.4 ± 0.8 |  |
| C[Si](C)(CN)SNCCSC=O | 24.4 ± 0.8 |  |

**CCC(N)(O)[SiH3]**

| product | reaction energy (kcal/mol) | kind |
|---|---|---|
| CCC(=O)[SiH3].N | 8.7 ± 0.4 | loss of ammonia |
| CCC(N)=[SiH2].O | 29.2 ± 0.4 | loss of water |
| CCC(=N)O.[SiH4] | 8.1 ± 0.4 |  |
| CCC1(O)N[SiH2]1.[H][H] | 33.6 ± 0.4 | loss of hydrogen |

**CC1(CCl)N=CC=C1O**

| product | reaction energy (kcal/mol) | kind |
|---|---|---|
| CC1=NC=CC1(O)CCl | 7.8 ± 0.6 | [1,5] shift of a group |
| CC1(O)C=CN=C1CCl | 8.8 ± 0.6 | [1,5] shift of a group |
| Cc1c(O)ccn1CCl | -4.0 ± 0.6 | [1,5] shift of a group |
| Cn1ccc(O)c1CCl | -3.4 ± 0.7 | [1,5] shift of a group |
| CC(=C\Cl)/C(O)=C\C=N | 17.3 ± 0.6 |  |
| O[C@]12C=CN[C@@]1(CCl)C2 | 18.8 ± 0.6 |  |
| CC(CCl)/N=C\C=C=O | 14.8 ± 0.6 |  |